Calculated reactions, lowest barriers found (gas phase, electronic energies; reactants and products apart; closed-shell steps only)

From C#C/C(F)=C/C.O/C=C/C(O)=S
- C/C=C(\F)C1=CSC(O)=CC1O: Ea = 96 ± 4 kJ/mol; ΔE -178 ± 4 kJ/mol  ([4+2] cycloaddition)
- C#C[C@@]1(F)SC(O)=C[C@@H](O)[C@@H]1C: Ea = 122 ± 4 kJ/mol; ΔE -72 ± 4 kJ/mol  ([4+2] cycloaddition)
- C[C@@H]1C(F)=C=CS[C@]1(O)/C=C/O: Ea = 140 ± 4 kJ/mol; ΔE -4 ± 4 kJ/mol  ([4+2] cycloaddition)
- C[C@@H]1C(F)=C=C[C@@H](C(O)=S)[C@@H]1O: Ea = 142 ± 4 kJ/mol; ΔE -32 ± 4 kJ/mol  ([4+2] cycloaddition)
- C/C=C(F)/C=C/C(C=O)C(O)=S: Ea = 143 ± 4 kJ/mol; ΔE -173 ± 4 kJ/mol  (addition)
- C#C[C@@](F)(CC)[C@H](C=O)C(O)=S: Ea = 161 ± 4 kJ/mol; ΔE -85 ± 4 kJ/mol  (addition)
- C#C[C@@H](F)[C@H](C)[C@@H](C=O)C(O)=S: Ea = 178 ± 4 kJ/mol; ΔE -87 ± 4 kJ/mol  (addition)

From C[C@@H]1[C@@H](C)C1(O)Br
- C/C=C(\O)C(C)Br: Ea = 163 ± 2 kJ/mol; ΔE -56 ± 2 kJ/mol
- Br.C[C@H]1C(=O)[C@@H]1C: Ea = 170 ± 2 kJ/mol; ΔE 94 ± 2 kJ/mol  (loss of hydrogen bromide)
- CCC(C)C(=O)Br: Ea = 292 ± 2 kJ/mol; ΔE -115 ± 2 kJ/mol
- CC1=C(Br)C1C.O: Ea = 362 ± 2 kJ/mol; ΔE 150 ± 2 kJ/mol  (loss of water)

From O=C1O[C@@H](NO)C[C@H]1O
- O=C(O)C(O)C/C=N/O: Ea = 155 ± 3 kJ/mol; ΔE -19 ± 3 kJ/mol
- N=C1CC(O)C(=O)O1.O: Ea = 276 ± 3 kJ/mol; ΔE -128 ± 3 kJ/mol  (loss of water)

From C=CC(=C)NC
- CNC1=CCC1: Ea = 187 ± 2 kJ/mol; ΔE 37 ± 2 kJ/mol  (ring closure (ring of 4))
- C=C/C(C)=N\C: Ea = 259 ± 2 kJ/mol; ΔE -6 ± 2 kJ/mol  ([1,3] hydrogen shift)
- CN=C1CCC1: Ea = 342 ± 9 kJ/mol; ΔE 14 ± 2 kJ/mol

From CNC(N)(F)N=N
- CNC(=N)N=N.F: Ea = 110 ± 2 kJ/mol; ΔE 28 ± 2 kJ/mol  (loss of hydrogen fluoride)
- C/N=C(\N)N=N.F: Ea = 147 ± 2 kJ/mol; ΔE 37 ± 2 kJ/mol  (loss of hydrogen fluoride)
- CNC(=N)F.N=N: Ea = 221 ± 2 kJ/mol; ΔE 55 ± 2 kJ/mol
- C/N=C(/N)F.N=N: Ea = 230 ± 2 kJ/mol; ΔE 63 ± 2 kJ/mol

From CB1CN(C/N=C/Br)S1
- C=NC(Br)[B-]1(C)CN=[S+]1: Ea = 198 ± 3 kJ/mol; ΔE 123 ± 3 kJ/mol
- C=NCBr.CB1C=NS1: Ea = 216 ± 3 kJ/mol; ΔE 111 ± 3 kJ/mol
- CB1SN2CC(Br)N1C2: Ea = 218 ± 3 kJ/mol; ΔE -135 ± 3 kJ/mol
- C=[B-]1CN(C/N=C/Br)[SH+]1: Ea = 282 ± 3 kJ/mol; ΔE 215 ± 3 kJ/mol  ([1,3] hydrogen shift)

From Cc1nsc(O)n1.NC1=CCC=N1
- NC1=NC(Cc2nsc(O)n2)CC1: Ea = 198 ± 4 kJ/mol; ΔE -114 ± 4 kJ/mol  (addition)

From CC[C@@H](C)C[C@H](O)CN
- CCC(C)/C=C\CN.O: Ea = 309 ± 3 kJ/mol; ΔE 65 ± 3 kJ/mol  (loss of water)
- CCC(C)C/C=C/N.O: Ea = 319 ± 3 kJ/mol; ΔE 45 ± 3 kJ/mol  (loss of water)
- CCC(C)C[C-](O)C[NH3+]: Ea = 328 ± 3 kJ/mol; ΔE 299 ± 3 kJ/mol  ([1,3] hydrogen shift)

From BN(NC)C(=S)C=O
- C=N.SC1=N[BH2-][O+]=C1: Ea = 193 ± 2 kJ/mol; ΔE 27 ± 2 kJ/mol
- B/N=C(/S)C=O.C=N: Ea = 197 ± 2 kJ/mol; ΔE 10 ± 2 kJ/mol
- BN([C]S)NC.[C-]#[O+]: Ea = 231 ± 2 kJ/mol; ΔE 161 ± 2 kJ/mol  (loss of carbon monoxide)
- CNN1BSC1C=O: Ea = 248 ± 2 kJ/mol; ΔE -75 ± 2 kJ/mol
- CNN1BOC=C1S: Ea = 265 ± 2 kJ/mol; ΔE -169 ± 2 kJ/mol
- BNC(=S)C=O.C=N: Ea = 356 ± 2 kJ/mol; ΔE -35 ± 2 kJ/mol

From CC=C=C1SC1=O
- CC=C=C=S.[C-]#[O+]: Ea = 90 ± 2 kJ/mol; ΔE -25 ± 2 kJ/mol  (retro-[2+1] cycloaddition)
- C=CC#CC(=O)S: Ea = 161 ± 2 kJ/mol; ΔE -43 ± 2 kJ/mol
- CC#CC(S)=C=O: Ea = 208 ± 2 kJ/mol; ΔE -21 ± 2 kJ/mol

From C[C@@H]1C[C@H](C)N[C@@](C)(N)O1
- CC(=N)N[C@@H](C)C[C@@H](C)O: Ea = 184 ± 3 kJ/mol; ΔE 13 ± 3 kJ/mol

From CC(=C=S)CN.N#C/C(N)=C/Cl
- C[C@@](C=S)(CN)C1=N[C@H](Cl)C1=N: Ea = 260 ± 9 kJ/mol; ΔE -14 ± 4 kJ/mol